Calculated reaction energies (gas phase, electronic energies; products apart; closed-shell steps only; machine-learned potential)

# C=C/C=C\CCl
  ClCC1C=CC1   reaction energy +39 ± 2 kJ/mol  (ring closure (ring of 4))
  C1=CCC=C1.Cl   reaction energy -8 ± 2 kJ/mol  (loss of hydrogen chloride)


# CC(C)/C=C/C=C/N(C)C
  CC(C)[C@H]1C=C[C@@H]1N(C)C   reaction energy +70 ± 3 kJ/mol  (ring closure (ring of 4))
  C[C@H]1C[C@@H]1/C=C\CN(C)C   reaction energy +66 ± 3 kJ/mol


# N/C=C/C=C/Oc1ccccc1
  N[C@H]1C=C[C@@H]1Oc1ccccc1   reaction energy +56 ± 4 kJ/mol  (ring closure (ring of 4))
  N=CC/C=C/Oc1ccccc1   reaction energy +13 ± 4 kJ/mol  ([1,3] hydrogen shift)
  NC1C=CCOc2ccccc21   reaction energy -34 ± 4 kJ/mol


# CC(=O)N/C=C\C=C\Cl
  CC(=O)/N=C/C=C\CCl   reaction energy +39 ± 3 kJ/mol  ([1,5] hydrogen shift)
  C=C1NC=CCC(Cl)O1   reaction energy +80 ± 3 kJ/mol
  C[C@]12N[C@H](C=C[C@@H]1Cl)O2   reaction energy +106 ± 3 kJ/mol
  CC1=NCC=CC(Cl)O1   reaction energy +61 ± 3 kJ/mol
  C.O=C=N/C=C\C=C\Cl   reaction energy +68 ± 3 kJ/mol  (loss of methane)
  CC=O.N=CC=C=CCl   reaction energy +236 ± 3 kJ/mol  (loss of acetaldehyde)


# CN(C)/C=C\C=C\[N+](=O)[O-]
  CN(C)/C=C\C1C=[N+]([O-])O1   reaction energy +113 ± 3 kJ/mol  (ring closure (ring of 4))
  C/N=C/C=C\C(C)[N+](=O)[O-]   reaction energy -34 ± 3 kJ/mol  ([1,5] shift of a group)
  CN(C)/C=C\C=C\ON=O   reaction energy +22 ± 3 kJ/mol  ([1,2] shift of a group)


# CC(=O)C/C=C/C=C\C1CCC1
  CC(=O)CC1/C=C\C=C\CCC1   reaction energy -9 ± 2 kJ/mol  ([1,5] shift of a group)
  CC(=O)CC1/C=C/C=C/CCC1   reaction energy +207 ± 2 kJ/mol  ([1,5] shift of a group)


# CP(C)/C=C\C=C/C(F)F
  C/P=C/C=C\C(C)C(F)F   reaction energy +4 ± 3 kJ/mol  ([1,5] shift of a group)


# C=CC/C=C/C=C/C
  C[C@H]1C=C[C@H]2C[C@H]2C1   reaction energy -40 ± 1 kJ/mol